Calculated reactions, lowest barriers found (gas phase, no zero-point energy; reactants and products apart; closed-shell steps only)

Reactant: CCC#CC(C)(C#N)CN
Product: C=N.CCC=C=C(C)C#N
Barrier: 203 ± 3 kJ/mol
Reaction energy: 94 ± 3 kJ/mol

Reactant: CCC#CC(C)(C#N)CN
Product: C=N.CCC#CC(C)C#N
Barrier: 406 ± 3 kJ/mol
Reaction energy: 105 ± 3 kJ/mol

Reactant: C=C1OCCB(O)N1S
Product: OB1CCO/C(=N/S)C1
Barrier: 232 ± 3 kJ/mol
Reaction energy: 69 ± 3 kJ/mol

Reactant: C=C1OCCB(O)N1S
Product: C/C(=N\S)OCCB=O
Barrier: 249 ± 3 kJ/mol
Reaction energy: 72 ± 3 kJ/mol

Reactant: C=C1OCCB(O)N1S
Product: C=CB(O)N(S)C(C)=O
Barrier: 268 ± 3 kJ/mol
Reaction energy: -30 ± 3 kJ/mol

Reactant: C=C1OCCB(O)N1S
Product: C=CB(O)N(S)C(=C)O
Barrier: 300 ± 3 kJ/mol
Reaction energy: 58 ± 3 kJ/mol

Reactant: C[C@]1(NS)C(=O)[C@H]1N
Product: C/C(NS)=C(/[O-])C=[NH2+]
Barrier: 19 ± 2 kJ/mol
Reaction energy: -88 ± 3 kJ/mol

Reactant: C=CC(=O)CO.F/C=C/CNS
Product: OCC1=CC[C@H](F)[C@@H](CNS)O1
Barrier: 110 ± 4 kJ/mol
Reaction energy: -121 ± 4 kJ/mol

Reactant: C=CC(=O)CO.F/C=C/CNS
Product: C[C@H](C(=O)CO)[C@H](F)/C=C\NS
Barrier: 134 ± 4 kJ/mol
Reaction energy: -129 ± 4 kJ/mol

Reactant: C=CC(=O)CO.F/C=C/CNS
Product: O=C(CO)CCC(F)/C=C\NS
Barrier: 134 ± 4 kJ/mol
Reaction energy: -127 ± 4 kJ/mol

Reactant: C=CC(=O)CO.F/C=C/CNS
Product: C=C/C(=C/O)OC(F)CCNS
Barrier: 157 ± 4 kJ/mol
Reaction energy: -72 ± 4 kJ/mol

Reactant: C=CC(=O)CO.F/C=C/CNS
Product: OC/C(O)=C/C/C(=C\F)CNS
Barrier: 171 ± 4 kJ/mol
Reaction energy: -65 ± 4 kJ/mol

Reactant: C=CC(=O)CO.F/C=C/CNS
Product: C=C/C(=C/O)OC(CF)CNS
Barrier: 178 ± 4 kJ/mol
Reaction energy: -47 ± 4 kJ/mol

Reactant: NSC1=CCCCC1
Product: N.S=C1C=CCCC1
Barrier: 282 ± 2 kJ/mol
Reaction energy: 12 ± 2 kJ/mol

Reactant: NSC1=CCCCC1
Product: N=[S+][C-]1CCCCC1
Barrier: 321 ± 2 kJ/mol
Reaction energy: 70 ± 2 kJ/mol

Reactant: C=C1N=CCC(=N)[SiH2]1
Product: N=C1CCN=C2C[SiH]12
Barrier: 227 ± 3 kJ/mol
Reaction energy: 128 ± 2 kJ/mol

Reactant: C=C1N=CCC(=N)[SiH2]1
Product: CC1=NC=CC(=N)[SiH2]1
Barrier: 246 ± 2 kJ/mol
Reaction energy: -15 ± 2 kJ/mol

Reactant: C=C1N=CCC(=N)[SiH2]1
Product: C#C[SiH2]C(=N)CC=N
Barrier: 329 ± 2 kJ/mol
Reaction energy: 82 ± 2 kJ/mol

Reactant: C=C1N=CCC(=N)[SiH2]1
Product: CC1=[SiH]C(=N)CC=N1
Barrier: 329 ± 2 kJ/mol
Reaction energy: 70 ± 2 kJ/mol

Reactant: C=C1N=CCC(=N)[SiH2]1
Product: C1=N[C@]23CN[C@@]2(C1)[SiH2]3
Barrier: 341 ± 9 kJ/mol
Reaction energy: 171 ± 3 kJ/mol